Calculated reactions, lowest barriers found (gas phase, no zero-point energy; closed-shell steps only; ±0.8 kcal/mol)

Start: CCC[C@@]1(O)ON(C)P[C@H]1C

| product | barrier (kcal/mol) | reaction energy (kcal/mol) | kind |
|---|---|---|---|
| CCCC(=O)C(C)PN(C)O | 42.3 | 3.4 |  |